Computed reactant, transition state and product (gas phase, electronic energies; from a machine-learned potential, ±0.5 kcal/mol)

CC(O)(O)NC=O → CC(=O)O.N=CO (loss of acetic acid)

Reactant (Å):
C 0.399 0.744 -1.284
C 0.031 0.648 0.180
O 0.766 1.588 0.883
O -1.316 0.893 0.414
N 0.379 -0.680 0.715
C -0.356 -1.782 0.480
O -1.422 -1.781 -0.119
H 0.108 1.724 -1.651
H -0.129 -0.028 -1.841
H 1.471 0.612 -1.408
H 0.268 1.775 1.685
H -1.796 0.103 0.121
H 1.274 -0.767 1.165
H 0.083 -2.700 0.891

Transition state (Å), 20.1 kcal/mol above it:
C 0.557 1.008 -1.297
C -0.090 0.812 0.050
O 0.574 1.560 0.995
O -1.360 0.763 0.149
N 0.468 -0.845 0.454
C -0.385 -1.789 0.654
O -1.655 -1.620 0.504
H 0.294 2.008 -1.638
H 0.169 0.278 -2.001
H 1.640 0.931 -1.231
H -0.065 1.675 1.707
H -1.750 -0.589 0.295
H 1.437 -1.061 0.630
H -0.071 -2.784 0.962

Product (Å), at 1.8 kcal/mol:
C 0.344 1.268 -1.053
C -0.453 1.556 0.174
O -0.130 2.727 0.737
O -1.299 0.836 0.656
N 1.002 -1.603 0.445
C -0.015 -2.356 0.335
O -1.263 -1.898 0.294
H 0.518 2.178 -1.618
H -0.168 0.524 -1.654
H 1.297 0.851 -0.734
H -0.662 2.803 1.539
H -1.254 -0.925 0.398
H 1.841 -2.173 0.458
H 0.005 -3.440 0.257

Changing bonds at start, saddle and product (Å; atoms numbered as listed): C2–N5 1.47, 1.79, 3.49; O4–H12 0.97, 1.41, 1.78; O7–H12 1.94, 1.06, 0.98